Computed reactions, easiest found (electronic energies, gas phase; reactants and products apart; closed-shell steps only; from a machine-learned potential)

CCOC(=O)/C=C/C1CC1
→ C=C.O=C(O)/C=C/C1CC1: Ea = 2.32 ± 0.02 eV, reaction energy 0.78 ± 0.02 eV
→ C=C/C=C\CC(=O)OCC: Ea = 2.72 ± 0.09 eV, reaction energy -0.27 ± 0.02 eV
→ CCO.O=C=C=CC1CC1: Ea = 3.56 ± 0.02 eV, reaction energy 2.34 ± 0.02 eV
→ CCO/C(O)=C/C=C1CC1: Ea = 3.72 ± 0.02 eV, reaction energy 1.40 ± 0.02 eV


ClC1=COCC1.N=CC(O)Br
→ Cl[C@H]1CCO[C@@H]1Br.N=CC=O: Ea = 1.23 ± 0.04 eV, reaction energy -0.37 ± 0.03 eV
→ N[C@H]([C@H]1OCC=C1Cl)[C@H](O)Br: Ea = 1.52 ± 0.03 eV, reaction energy -0.98 ± 0.03 eV
→ O/C(Br)=C\N[C@H]1OCC[C@@H]1Cl: Ea = 1.79 ± 0.03 eV, reaction energy -0.73 ± 0.03 eV
→ O[C@H](Br)/C=N/[C@]1(Cl)CCOC1: Ea = 2.61 ± 0.03 eV, reaction energy -0.98 ± 0.03 eV
→ O[C@H](Br)/C=N/[C@@H]1OCC[C@H]1Cl: Ea = 2.68 ± 0.03 eV, reaction energy -1.19 ± 0.03 eV


N/C(Cl)=C(Cl)\C=C\O
→ N[C@]1(Cl)C(Cl)=C[C@@H]1O: Ea = 1.67 ± 0.02 eV, reaction energy 0.19 ± 0.02 eV
→ Cl.N=C=C(Cl)/C=C/O: Ea = 2.12 ± 0.02 eV, reaction energy 1.14 ± 0.02 eV
→ Cl.NC(Cl)=C=CC=O: Ea = 2.79 ± 0.02 eV, reaction energy 1.06 ± 0.02 eV


CC/C(C)=C(/Cl)C(C)C
→ CCC(C)=C=C(C)C.Cl: Ea = 2.74 ± 0.03 eV, reaction energy 1.19 ± 0.03 eV
→ CC.CC1=C(Cl)C1(C)C: Ea = 4.94 ± 0.09 eV, reaction energy 2.31 ± 0.03 eV